Computed reactions and their energies (gas phase, electronic energies; closed-shell steps only; ±0.9 kcal/mol)

C/N=C(/CN)Cc1ccccc1

| product | reaction energy (kcal/mol) |
|---|---|
| C=N[C@@]1(CN)C[C@@H]2C=CC=C[C@H]21 | 52.4 |